Calculated reactions and barriers (electronic energies, gas phase; products apart; closed-shell steps only; machine-learned potential, ±0.03 eV)

CNC(CN(C)[CH3:3])[CH:1]=[NH:2]>>CN[C@H]1CN(C)[CH2:3][C@@H:1]1[NH2:2]
broken C3–H4; formed C1–C3, N2–H4
barrier 3.82 eV   ΔE -0.53 eV

CN[CH:1](CN(C)C)[CH:2]=[NH:3]>>CN[CH2:1]CN(C)C.[CH:2]#[N:3]
broken C1–C2, N3–H4; formed C1–H4
barrier 4.44 eV   ΔE 0.46 eV

CN[CH:1](CN(C)[CH3:3])[CH:2]=N>>CN[CH2:1]CN(C)[CH2:3][CH:2]=N
broken C1–C2, C3–H4; formed C1–H4, C2–C3
barrier 4.98 eV   ΔE 0.18 eV